Easiest reactions found, calculated (gas phase, no zero-point energy; products in contact; from a machine-learned potential, ±0.4 kcal/mol)

CO/C(C)=N\[OH2+]
  C[OH+]/C(C)=N\O   reaction energy +3.7 kcal/mol, Ea = 8.3 kcal/mol  ([1,4] hydrogen shift)
  COC1=[NH+]C1.O   reaction energy -21.2 kcal/mol, Ea = 30.9 kcal/mol  (loss of water)
  CO/C(C)=[NH+]\O   reaction energy -25.8 kcal/mol, Ea = 33.3 kcal/mol  ([1,2] hydrogen shift)